Calculated reactions and barriers (gas phase, no zero-point energy; closed-shell steps only)

C[n+]1[c-]cc[c:2]([PH2:3])[c:1]1C → CN1[C]C=C[C@@H:2]2[C@@:1]1(C)[PH:3]2 (rearrangement): broken P3-H4; formed C1-P3, C2-H4; energy change +18 ± 1 kcal/mol, barrier 58 ± 2 kcal/mol

Cc1c([PH2:1])cc[c-:2][n+]1C → Cc1c(=[PH:1])cc[cH-:2][n+]1C ([1,5] hydrogen shift): broken P1-H3; formed C2-H3; energy change -18 ± 1 kcal/mol, barrier 75 ± 1 kcal/mol

C[n+]1c([CH3:1])c(P)cc[c-:2]1 → CN1C(=[CH2:1])C(P)=CC=[CH:2]1 ([1,4] hydrogen shift): broken C1-H3; formed C2-H3; energy change -26 ± 1 kcal/mol, barrier 80 ± 1 kcal/mol

Cc1c(P)[cH:1][cH:2][c-][n+]1C → CC1=C(P)[CH2:1][C:2]#CN1C ([1,2] hydrogen shift): broken C2-H3; formed C1-H3; energy change +47 ± 1 kcal/mol, barrier 97 ± 1 kcal/mol